Calculated reactions, lowest barriers found (electronic energies, gas phase; relative to separate molecules; products in contact; ±0.7 kcal/mol)

reactant: C=P.OCc1ccccn1
product: OCC1=N[C@H]2C=C[C@@H]1PC2
reaction energy: -16 kcal/mol
barrier: 13 kcal/mol

reactant: C=P.OCc1ccccn1
product: OC[C@]12C=C[C@H](C=N1)PC2
reaction energy: -15 kcal/mol
barrier: 15 kcal/mol

reactant: C=P.OCc1ccccn1
product: OC[C@]12C=C[C@H](C=N1)CP2
reaction energy: -12 kcal/mol
barrier: 16 kcal/mol

reactant: C=P.OCc1ccccn1
product: CPC1C=CC=N/C1=C\O
reaction energy: -8 kcal/mol
barrier: 25 kcal/mol

reactant: C=P.OCc1ccccn1
product: OCC1=CC2C=CN1PC2
reaction energy: 0 kcal/mol
barrier: 28 kcal/mol

reactant: C=P.OCc1ccccn1
product: CPOCc1ccccn1
reaction energy: -33 kcal/mol
barrier: 30 kcal/mol

reactant: C=P.OCc1ccccn1
product: PCOCc1ccccn1
reaction energy: -12 kcal/mol
barrier: 40 kcal/mol

reactant: C=P.OCc1ccccn1
product: C=PC1C=CCN=C1CO
reaction energy: 3 kcal/mol
barrier: 41 kcal/mol

reactant: COC[O+]1CC1C1CC1
product: COC/[O+]=C/CC1CC1
reaction energy: -19 kcal/mol
barrier: 43 kcal/mol

reactant: COC[O+]1CC1C1CC1
product: C=O.C[O+]1CC1C1CC1
reaction energy: 7 kcal/mol
barrier: 62 kcal/mol